[R]C1C=CCC1 with chloride: calculated barriers against R (gas phase, electronic energies; relative to the pair in contact; closed-shell steps only; lowest routes found; ±0.6 kcal/mol)

R = propynyl: CC#CC1C=CCC1.[Cl-] → C[C-]=C=CCC/C=C/Cl

| R | barrier (kcal/mol) | reaction energy (kcal/mol) |
|---|---|---|
| 4-pyridyl | 69.2 | +44.9 |
| vinyl | 74.2 | +59.5 |
| propynyl | 77.7 | +58.5 |
| ethynyl | 78.5 | +58.0 |
| carbamoyl | 80.0 | +61.0 |
| methylsulfinyl | 80.2 | +60.6 |